Calculated reactions and barriers (gas phase, electronic energies; products apart; closed-shell steps only; machine-learned potential, ±0.6 kcal/mol)

CC/[C:1](C)=C/[CH2:2][BH:3]O>>CC[C:1](C)(C=[CH2:2])[BH:3]O
broken C2–B3; formed C1–B3
barrier 27.1 kcal/mol, ΔE 5.7 kcal/mol

CC/C(=C/[CH2:2][BH:3]O)[CH3:1]>>CCC(C=[CH2:2])=[CH2:1].O[BH2:3]
broken C1–H4, C2–B3; formed B3–H4
barrier 60.6 kcal/mol, ΔE 33.7 kcal/mol

CC/[C:1](C)=[CH:2]/CB[OH:3]>>CC[C:1]1(C)[CH2:2]CB[O:3]1
broken O3–H4; formed C1–O3, C2–H4
barrier 67.4 kcal/mol, ΔE -9.4 kcal/mol

CC(C)C1=NC[CH:1]([OH:2])[CH2:3]1>>CC(C)C1=NC[CH:1]=[CH:3]1.[OH2:2]
broken C1–O2, C3–H4; formed O2–H4
barrier 63.4 kcal/mol, ΔE 8.2 kcal/mol

C[CH:1](C)C1=[N:2]CC(O)C1>>C[C:1](C)=C1CC(O)C[NH:2]1
broken C1–H3; formed N2–H3
barrier 79.3 kcal/mol, ΔE 5.5 kcal/mol

CC(C)[C:1]1=N[CH2:2][CH:3]([OH:4])C1>>CC(C)[CH:1](C[CH:3]=[O:4])N=[CH2:2]
broken C2–C3, O4–H5; formed C1–H5
barrier 80.8 kcal/mol, ΔE 15.7 kcal/mol

CC(C)C1=N[CH2:1][CH:2]([OH:3])C1>>CC(C)/C(C[CH:2]=[O:3])=N/[CH3:1]
broken C1–C2, O3–H4; formed C1–H4
barrier 86.3 kcal/mol, ΔE 14.4 kcal/mol

CC(C)C1=NC[CH:1]([OH:2])[CH2:3]1>>CC(C)/C(=N/C[CH:1]=[O:2])[CH3:3]
broken C1–C3, O2–H4; formed C3–H4
barrier 88.2 kcal/mol, ΔE 11.8 kcal/mol

CC(C)C1=N[CH2:1][CH:2](O)[CH2:3]1>>CC(C)/C(N=[CH2:1])=[CH:3]/[CH2:2]O
broken C1–C2, C3–H4; formed C2–H4
barrier 95.0 kcal/mol, ΔE 25.5 kcal/mol